Calculated relative energies of isomers, eV (electronic energies, gas phase; best shapes found; from a machine-learned potential, ±0.02 eV)

CNC1OCCO1  0.00
C/C=N\OCCO  1.27
CC1NOCCO1  1.28
C=CONC(C)O  1.51
C=COC(C)NO  1.65
C=CNOCCO  1.91

COc1ccc(CBr)cc1  0.00
C=C1C=CC(Br)(OC)C=C1  1.15
COC1=C=CC(CBr)=CC1  3.02